Ring closure (ring of 4): 6 computed examples (electronic energies, gas phase; closed-shell steps only; from a machine-learned potential, ±2 kJ/mol)

(barrier; kJ/mol)
CC1CBC(S)=NO1 | CC1C[BH-]2C(S)=N[O+]21 | 32
C/C=[O+]/c1ccccc1 | C[C@H]1[O+]=C2C=CC=C[C@@H]21 | 118
C/C=C(/F)N=O | CC1ON=C1F | 166
C=CC(=C\C)/C(=C/C)CC | C/C=C(\CC)C1=CCC1C | 190
C=CC(=C)C/N=C\CS | SC/C=N\CC1=CCC1 | 200
C=C/C=N\CP | PCN1C=CC1 | 248